Loss of hydrogen fluoride: 6 computed examples (gas phase, no zero-point energy; products apart; closed-shell steps only; from a machine-learned potential, ±0.6 kcal/mol)

barrier, reaction energy in kcal/mol
C[C@H]1CCN[C@@H]1F | CC1C=NCC1.F | 39.8 | 12.1
NC(F)(F)C1(F)COC(=O)O1 | F.N=C(F)C1(F)COC(=O)O1 | 55.6 | 18.2
CC1=NC(C)(F)OC1 | Cc1coc(C)n1.F | 47.8 | 2.5
CC(C)(F)CC(F)(Br)CO | C=C(C)CC(F)(Br)CO.F | 59.1 | 16.1
CO[C@H](CN)[C@H](C)F | C/C=C(/CN)OC.F | 63.7 | 13.4
N#CC1(F)CC1=S | F.N#CC1=CC1=S | 66.2 | 10.5